Ring opening, calculated (electronic energies, gas phase; closed-shell steps only)

(barrier, reaction energy; kJ/mol)
CC1=NOCC=C1CO → C=C/C(CO)=C(/C)N=O: 150 ± 3, 95 ± 3
CC#CC1=CCS1 → C=CC(=S)C#CC: 118 ± 2, -16 ± 2
C[Si](C)(C)C1CN1[SiH3] → C=[N+]([SiH3])[CH-][Si](C)(C)C: 181 ± 2, 85 ± 2
C1N[C@H]1[C@@H]1CO1 → [CH2-]/[O+]=C\C1CN1: 259 ± 9, 185 ± 2
CC1=C(F)CC(O)N1 → C=C(F)[C-](C)/[NH+]=C\O: 236 ± 2, 184 ± 2
CC(CN)N1CSN1C → C=[N+](C(C)CN)N(C)[S-]: 127 ± 3, 39 ± 3